Computed reactions, easiest found (gas phase, electronic energies; reactants and products apart; closed-shell steps only; machine-learned potential)

Reactant: C=CC(=C=C(C)O)CO
Product: C=C/C(=C\C(C)=O)CO
Barrier: 46.4 ± 0.4 kcal/mol
Reaction energy: -23.3 ± 0.4 kcal/mol

Reactant: C=CC(=C=C(C)O)CO
Product: C=O.CC=C=C=C(C)O
Barrier: 56.1 ± 0.4 kcal/mol
Reaction energy: 26.0 ± 0.4 kcal/mol

Reactant: C=CC(=C=C(C)O)CO
Product: C=C/C(=C\C(=C)O)CO
Barrier: 64.2 ± 0.4 kcal/mol
Reaction energy: -12.4 ± 0.4 kcal/mol

Reactant: C=CC(=C=C(C)O)CO
Product: CC(O)=C=C1COC1C
Barrier: 73.8 ± 0.4 kcal/mol
Reaction energy: 10.6 ± 0.4 kcal/mol

Reactant: C=CC(=C=C(C)O)CO
Product: CC/C=C(\C#CO)CO
Barrier: 85.2 ± 0.4 kcal/mol
Reaction energy: 11.5 ± 0.4 kcal/mol

Reactant: C=CC(=C=C(C)O)CO
Product: C.C=CC(=C=C=O)CO
Barrier: 95.8 ± 0.4 kcal/mol
Reaction energy: 13.9 ± 0.4 kcal/mol

Reactant: CC(F)N(C)N
Product: C=CN(C)N.F
Barrier: 39.7 ± 0.4 kcal/mol
Reaction energy: 18.2 ± 0.4 kcal/mol

Reactant: CC(F)N(C)N
Product: C=CF.CNN
Barrier: 73.3 ± 0.5 kcal/mol
Reaction energy: 31.9 ± 0.4 kcal/mol

Reactant: CC(F)N(C)N
Product: CC1CN1N.F
Barrier: 81.5 ± 0.4 kcal/mol
Reaction energy: 25.6 ± 0.4 kcal/mol

Reactant: CCCC1(C)C=CCO1
Product: C=C(/C=C\CO)CCC
Barrier: 64.7 ± 0.4 kcal/mol
Reaction energy: 14.5 ± 0.4 kcal/mol

Reactant: CCCC1(C)C=CCO1
Product: CCC.Cc1ccco1
Barrier: 69.6 ± 0.4 kcal/mol
Reaction energy: 2.4 ± 0.4 kcal/mol

Reactant: CCCC1(C)C=CCO1
Product: C.CCCc1ccco1
Barrier: 69.7 ± 0.4 kcal/mol
Reaction energy: 0.1 ± 0.4 kcal/mol

Reactant: CCCC1(C)C=CCO1
Product: CCC/C(C)=C\C1CO1
Barrier: 75.9 ± 2.0 kcal/mol
Reaction energy: 23.8 ± 0.4 kcal/mol

Reactant: CC(Cl)CSS.C[C@H]1C(=S)[C@@H]1C
Product: CC(Cl)CSS[SH+][C-]1C(C)C1C
Barrier: 28.2 ± 2.2 kcal/mol
Reaction energy: 16.4 ± 0.8 kcal/mol

Reactant: CC(Cl)CSS.C[C@H]1C(=S)[C@@H]1C
Product: CC[C@@H](C)C(=S)C[C@@H](Cl)CSS
Barrier: 54.0 ± 0.9 kcal/mol
Reaction energy: -37.9 ± 0.8 kcal/mol